Calculated start, saddle point and product (gas phase, electronic energies; ±0.7 kcal/mol)

CCC1([SiH3])CC=CCS1 → C=CC=C.CCC([SiH3])=S (retro-[4+2] cycloaddition)

Reactant (Å):
C -0.2 2.0 2.0
C 0.1 0.6 1.7
C 0.2 0.2 0.2
Si 1.4 1.3 -0.8
C 0.6 -1.2 0.1
C 0.4 -1.8 -1.3
C -0.8 -1.8 -1.9
C -1.9 -1.1 -1.2
S -1.4 0.5 -0.6
H 0.6 2.7 1.6
H -1.1 2.4 1.5
H -0.3 2.2 3.1
H 1.1 0.3 2.1
H -0.7 -0.1 2.1
H 2.7 1.4 0.0
H 0.9 2.7 -0.9
H 1.7 0.7 -2.1
H 1.6 -1.3 0.4
H -0.0 -1.8 0.8
H 1.3 -2.3 -1.8
H -0.9 -2.2 -2.9
H -2.8 -1.0 -1.8
H -2.2 -1.7 -0.3

Transition state (Å), 42.0 kcal/mol above it:
C -0.5 2.2 2.1
C -0.2 0.7 1.5
C -0.0 0.7 0.0
Si 1.5 1.4 -0.8
C 0.9 -1.5 -0.1
C 0.6 -2.0 -1.3
C -0.8 -2.0 -1.8
C -1.8 -1.7 -1.0
S -1.4 0.6 -0.9
H 0.3 2.8 1.8
H -1.4 2.5 1.6
H -0.6 2.2 3.1
H 0.7 0.4 2.0
H -1.0 0.1 1.8
H 2.7 1.1 0.1
H 1.4 2.9 -0.9
H 1.7 0.8 -2.1
H 2.0 -1.4 0.2
H 0.2 -1.6 0.8
H 1.4 -2.1 -2.0
H -0.9 -2.2 -2.8
H -2.8 -1.7 -1.4
H -1.8 -1.7 0.1

Product (Å), at 34.8 kcal/mol:
C -0.1 2.7 2.0
C -0.4 1.2 1.5
C -0.5 1.2 0.0
Si 1.1 1.6 -1.0
C 0.9 -1.9 0.3
C 0.8 -2.1 -1.0
C -0.5 -2.2 -1.7
C -1.6 -2.7 -1.2
S -1.8 0.8 -0.8
H 0.9 3.0 1.7
H -0.8 3.4 1.7
H -0.1 2.7 3.1
H 0.3 0.6 1.9
H -1.4 0.9 1.9
H 2.3 1.3 -0.2
H 1.1 3.0 -1.3
H 1.1 0.8 -2.2
H 1.9 -1.8 0.7
H 0.1 -1.8 0.9
H 1.7 -2.1 -1.6
H -0.5 -1.9 -2.8
H -2.5 -2.8 -1.7
H -1.6 -3.1 -0.2

Bond lengths, start to saddle to product (Å; atoms in order): C3–C5 1.55, 2.47, 3.37; C8–S9 1.82, 2.33, 3.59